Easiest reactions found, calculated (electronic energies, gas phase; reactants and products apart; from a machine-learned potential)

C=NC(=O)ON[SiH3]
* CN1[SiH2]NOC1=O, barrier 37.3 ± 0.5 kcal/mol; reaction energy -41.6 ± 0.5 kcal/mol
* O=C=NCON[SiH3], barrier 44.2 ± 0.5 kcal/mol; reaction energy -5.1 ± 0.5 kcal/mol
* C=NC1ON[SiH2]O1, barrier 52.6 ± 0.5 kcal/mol; reaction energy -21.7 ± 0.5 kcal/mol
* CN=C=O.O=N[SiH3], barrier 54.2 ± 0.5 kcal/mol; reaction energy 32.8 ± 2.1 kcal/mol
* C=NC(=O)O.N=[SiH2], barrier 58.3 ± 0.5 kcal/mol; reaction energy -7.0 ± 0.5 kcal/mol
* C/N=C1/ON[SiH2]O1, barrier 59.6 ± 0.5 kcal/mol; reaction energy -28.5 ± 0.5 kcal/mol
* OC1=NC[SiH2]NO1, barrier 75.0 ± 2.1 kcal/mol; reaction energy -8.7 ± 0.5 kcal/mol


C[C@@]1(O)C[C@@H]1P.O=NC1NS1
* C1NS1.C[C@@]1(O)C[C@@H]1PN=O, barrier 50.8 ± 0.8 kcal/mol; reaction energy -2.8 ± 2.1 kcal/mol
* CC1(O)CC1P[NH+]([O-])C1NS1, barrier 51.3 ± 0.8 kcal/mol; reaction energy -17.9 ± 0.8 kcal/mol